Isomers by computed energy, kcal/mol (electronic energies, gas phase; best shapes found; machine-learned potential, ±0.6 kcal/mol)

C=C(F)/C=C\NPC  0.0
CP/C=C(F)\C=C/N  2.1
CPC/C(F)=C/C=N  2.9
CP1CC1(F)/C=C/N  8.4
CPCC(F)=C=CN  24.3

C=C(N)C(=O)NC  0.0
CNC1=C(N)CO1  47.9
CNC(=C=N)OC  58.0

S=C(Cl)c1cnoc1  0.0
OC1N=C(Cl)C1=C=S  17.1
[O-]N1C=C(C#[S+])C1Cl  55.6
S=C=C1[C@H](Cl)N2O[C@@H]12  66.0

C[C@H]1C[C@@H]1C=S  0.0
CC1=CC(S)C1  3.0
C[C@H]1C=C[C@@H]1S  5.8
C[C@@H]1[C@H]2[C@@H](S)[C@H]12  21.8

C/C=C1\N=C=C(C)BO1  0.0
CC1=C=NC(=O)C(C)B1  3.2
C/C(=[BH-]/C(C)C#[O+])C#N  9.0
CC1=C2N=C(O)C(C)B12  35.1
C[C@H]1B2C(=NC1=O)[C@@H]2C  56.4

C/C(CCl)=[O+]\C(C)(C)C  0.0
CC(C)(C)[O+]1CC1CCl  24.2
CC(C)(C)OC1C[Cl+]C1  38.6